Easiest reactions found, calculated (gas phase, no zero-point energy; products apart; closed-shell steps only; machine-learned potential, ±4 kJ/mol)

reactant: CP(C)(=O)c1ncccc1CN
product: C=P(C)(O)c1ncccc1CN
barrier: 249 kJ/mol
reaction energy: 160 kJ/mol

reactant: CP(C)(=O)c1ncccc1CN
product: C.C=P1([O-])[NH2+]Cc2cccnc21
barrier: 401 kJ/mol
reaction energy: 183 kJ/mol

reactant: CP(C)(=O)c1ncccc1CN
product: C=N.CP(C)(=O)c1ccccn1
barrier: 433 kJ/mol
reaction energy: 97 kJ/mol